Computed reactions and their energies (gas phase, no zero-point energy; reactants and products apart; closed-shell steps only)

reaction, reaction energy (eV)
C/C(Br)=N/O/C=N/O>>C/C(Br)=N/OC#N.O  -0.80 ± 0.02
C[SiH2]/C(=C\N)C(C)C>>C[SiH2]C(C=N)C(C)C  0.06 ± 0.02
C[SiH2]/C(=C\N)C(C)C>>C.CC(C)C(=[SiH2])C=N  1.95 ± 0.02
C[SiH2]/C(=C\N)C(C)C>>CC(C)[C-]1C[NH2+][SiH]1C  1.66 ± 0.02
C1=NCCN1.N#CC(Cl)=C=O>>N#C/C(Cl)=C(\O)N1C=NCC1  -1.05 ± 0.03
C1=NCCN1.N#CC(Cl)=C=O>>N#C[C@](Cl)(C=O)[C@H]1N=CCN1  -1.03 ± 0.03
C1=NCCN1.N#CC(Cl)=C=O>>N#C[C@H](Cl)C(=O)[C@@H]1N=CCN1  -1.12 ± 0.03
C/C=C(\COS)SC>>CS[C@H]1COS[C@H]1C  -0.74 ± 0.02
N#C[C@]12C[C@H]1N2O>>C=C(C#N)/C=N\O  -1.90 ± 0.02
N#C[C@]12C[C@H]1N2O>>N#C[C@@H]1C[C@H]1N=O  -1.06 ± 0.02
N#C[C@]12C[C@H]1N2O>>N=C=C1CC1N=O  0.47 ± 0.02
N#C[C@]12C[C@H]1N2O>>N#CC1(N=O)CC1  -0.99 ± 0.02
N/C=N\C#CC(=O)O>>N=CN=C=CC(=O)O  -0.17 ± 0.03
N/C=N\C#CC(=O)O>>NC1N=C=C=C(O)O1  2.48 ± 0.02
CNC1NCC[Si]1(Cl)Cl>>CN.Cl[Si]1(Cl)C=NCC1  0.60 ± 0.03
CNC1NCC[Si]1(Cl)Cl>>C/N=C/[Si](Cl)(Cl)CCN  0.17 ± 0.03
CNC1NCC[Si]1(Cl)Cl>>CNC1[NH2+]C[CH-][Si]1(Cl)Cl  1.91 ± 0.03
CCCC(C)(C)C(C)(C)N>>C=C(C)CCC.C[C-](C)[NH3+]  3.68 ± 0.03
CCCC(C)(C)C(C)(C)N>>CC(C)=N.CCCC(C)C  0.52 ± 0.03
CCCC(C)(C)C(C)(C)N>>C=C(C)N.CCCC(C)C  0.69 ± 0.03
S=NCC1CCCNS1>>C1=CSNCC1.C=NS  0.38 ± 0.09
S=NCC1CCCNS1>>S/N=C/C1CCCNS1  -0.78 ± 0.09
S=NCC1CCCNS1>>C=NSC(CC)CN=S  0.63 ± 0.09
C=C(O)C=S.SP1C=CCC1>>OC1=CS[C@H]2CCP(S)[C@H]2C1  -1.45 ± 0.03
C=C(O)C=S.SP1C=CCC1>>C=C(O)[C@H](S)[C@H]1C=CCP1S  -0.68 ± 0.03
C=C1OCOC1(C)P>>CC1=C(CP)OCO1  -0.01 ± 0.02
C=C1OCOC1(C)P>>C[C@]12OCO[C@@]1(C)P2  0.20 ± 0.02
C=C1OCOC1(C)P>>C=C(OCO)C(C)=P  0.30 ± 0.03
C=C1OCOC1(C)P>>C=O.CC1(P)CC1=O  1.61 ± 0.03
C=C1OCOC1(C)P>>C=C(P)C(=C)OCO  0.39 ± 0.03
C[C@H]1CCO[C@@]1(C)C(=O)O>>CC(=C(O)O)C(C)CC=O  1.12 ± 0.02
C[C@H]1CCO[C@@]1(C)C(=O)O>>C[C@H]1CCO[C@@H]1C.O=C=O  -0.21 ± 0.02
C[C@H]1CCO[C@@]1(C)C(=O)O>>C=C[C@H](C)[C@@](C)(O)C(=O)O  0.38 ± 0.02
C[C@H]1CCO[C@@]1(C)C(=O)O>>C/C(CCO)=C(\C)C(=O)O  0.33 ± 0.02